Isomers, calculated energies in kJ/mol (gas phase, no zero-point energy; best shapes found; ±3 kJ/mol)

isomer,energy
COC1(F)CC=C(C)S1,0
COC1(F)CC(C)=CS1,4
C=C1CSC(F)(OC)C1,22
CO[C@@]1(F)C[C@H]2C[C@H]2S1,53
CO/C(F)=C/[C@H]1C[C@H]1S,135